Loss of methanol, calculated (gas phase, electronic energies; products apart; closed-shell steps only)

(barrier, reaction energy; kJ/mol)
- CO[C@]1(O)C[C@@H]2O[C@@H]2C1 → CO.O=C1C[C@@H]2O[C@@H]2C1: 191 ± 2, +34 ± 2
- CC[C@@H](S)[C@](N)(NP)OC → CCC(S)C(=N)NP.CO: 193 ± 3, +28 ± 3
- CO[C@@]1(N)C=CC[C@H](Cl)O1 → CO.N=C1C=CCC(Cl)O1: 218 ± 3, +46 ± 3
- CC/C(C)=N/POC → C=C(CC)N=P.CO: 219 ± 2, +189 ± 2
- COC[C@@H](F)[C@@H](N)C(C)(C)O → C=C(F)C(N)C(C)(C)O.CO: 331 ± 3, +52 ± 3
- COCC1=NCC1C → C=C1N=CC1C.CO: 377 ± 2, +74 ± 2